Loss of ethane, calculated barrier and reaction energy (electronic energies, gas phase; products apart; closed-shell steps only; ±0.02 eV)

barrier, reaction energy in eV
C=NN(O)CC>>C=NN=O.CC  4.55  0.78
CC[C@H](O)[C@H](Cl)C=O>>CC.O=CC(Cl)C=O  4.18  0.91
CCOC(CC)N(C)OC>>CC.CCC(=O)N(C)OC  4.46  -0.43
CCC1(N)CCCC1>>CC.N=C1CCCC1  4.34  0.66
C=C=C(N)C(N)CC>>C=C=C(N)C=N.CC  4.54  0.68
CCC1(N)[C@H](C)[C@H]1C>>CC.C[C@H]1C(=N)[C@@H]1C  4.84  1.32
C=C[C@](O)(P)[C@@](C)(N)CC>>C=CC(O)(P)C(C)=N.CC  4.44  0.72
CCC(C=O)(CC)SC(C)N>>CC.CCC(=C=O)SC(C)N  3.44  0.82
CCC(=O)NCP>>CC.O=C=NCP  3.76  0.81
CCC/C(=C(/C)S)N(C)C>>C=C(C(C)=S)N(C)C.CC  2.82  0.68